[1,5] shift of a group, calculated barrier (electronic energies, gas phase; closed-shell steps only)

(barrier; kcal/mol)
CC#C/N=C1\SC1P → CC1=C=N/C(=C\P)S1: 30.7 ± 0.6
C[C@H]1N=C(F)N=C[C@@]1(N)Br → CC1C(N)=CN=C(F)N1Br: 30.9 ± 0.8
N#C/C=[O+]\CB(O)O → C=[O+]C=C=NB(O)O: 45.0 ± 0.6
C/C=C(O)\N=N/CO → C=N/N=C(/O)C(C)O: 46.6 ± 0.6
C=C(CS)/C(=C\NN)CC → CC/C(C=N)=C(/CN)CS: 49.5 ± 2.1
CCC1=CC=CN(C=O)C1 → CCC1(C=O)C=CC=NC1: 58.6 ± 0.7
CC(O)C#CN=C=O → CC=C=C=NC(=O)O: 63.2 ± 0.6
c1coc(C2COCO2)c1 → C1=CC2OCOC/C=C/1O2: 72.0 ± 2.0
C=C(C)C=C=CO → C#C/C=C(/C)CO: 74.9 ± 0.3
C#CC#C[C@]1(Cl)C[C@H]1CN → NCC1CC=C=C=C=C1Cl: 79.7 ± 2.1
c1csc(C2COCO2)c1 → C1=CC2OCOC/C=C\1S2: 86.1 ± 0.7
c1csc(C2COCO2)c1 → C1=CC2COCO/C=C\1S2: 94.8 ± 2.1